Isomers by computed energy, kcal/mol (gas phase, electronic energies; best shapes found; from a machine-learned potential, ±0.6 kcal/mol)

C=C1OC(S)=CC1=O  0.0
CC(=O)C(=O)C=C=S  4.0
CC(=O)C(O)=C=C=S  16.4
CC(=O)C(=O)C#CS  25.2
CC(=O)C1=CC(=S)O1  26.6